Computed reactions and barriers (electronic energies, gas phase; relative to the pair in contact; products in contact)

FC(F)[CH2:1][Cl:2].[Br-:3] → FC(F)[CH2:1][Br:3].[Cl-:2] (substitution at carbon): broken C1-Cl2; formed C1-Br3; barrier 74 ± 2 kJ/mol, reaction energy -4 ± 2 kJ/mol

F[CH:1](CCl)[F:2].[Br-:3] → F[CH:1](CCl)[Br:3].[F-:2] (substitution at carbon): broken C1-F2; formed C1-Br3; barrier 173 ± 2 kJ/mol, reaction energy 146 ± 2 kJ/mol

F[CH:2]([CH2:1]Cl)[F:3].[Br-:4] → F/[CH:2]=[CH:1]/Cl.[BrH:4].[F-:3] (loss of fluoride): broken C1-H5, C2-F3; formed H5-Br4; barrier 262 ± 2 kJ/mol, reaction energy 226 ± 2 kJ/mol

* * *

COC(=O)[CH2:1][Cl:2].[Br-:3] → COC(=O)[CH2:1][Br:3].[Cl-:2] (substitution at carbon): broken C1-Cl2; formed C1-Br3; barrier 58 ± 2 kJ/mol, reaction energy 23 ± 2 kJ/mol

O=C(CCl)[O:1][CH3:2].[Br-:3] → O=C(CCl)[O-:1].[CH3:2][Br:3] (substitution at carbon): broken O1-C2; formed C2-Br3; barrier 263 ± 2 kJ/mol, reaction energy 47 ± 2 kJ/mol

* * *

CC(=O)O[CH2:1][Cl:2].[Br-:3] → CC(=O)O[CH2:1][Br:3].[Cl-:2] (substitution at carbon): broken C1-Cl2; formed C1-Br3; barrier 77 ± 2 kJ/mol, reaction energy 29 ± 2 kJ/mol

C[C:4](=O)[O:3][CH2:1][Cl:2].[Br-:5] → C[C:4](=O)[Br:5].[CH2:1]=[O:3].[Cl-:2] (loss of chloride): broken C1-Cl2, O3-C4; formed C4-Br5; barrier 116 ± 2 kJ/mol, reaction energy 89 ± 2 kJ/mol

O=[C:4]([O:3][CH2:1][Cl:2])[CH3:5].[Br-:6] → [CH2:1]=[O:3].[CH3:5][Br:6].[Cl-:2].[O+]#[C-:4] (fragmentation): broken C1-Cl2, O3-C4, C4-C5; formed C5-Br6; barrier 440 ± 2 kJ/mol, reaction energy 156 ± 2 kJ/mol

* * *

ClC[CH2:1][Cl:2].[Br-:3] → ClC[CH2:1][Br:3].[Cl-:2] (substitution at carbon): broken C1-Cl2; formed C1-Br3; barrier 91 ± 1 kJ/mol, reaction energy 26 ± 2 kJ/mol

Cl[CH2:2][CH2:1][Cl:3].[Br-] → Cl[CH:2]=[CH2:1].[Br-].[ClH:3] (loss of hydrogen chloride): broken C1-Cl3, C2-H4; formed Cl3-H4; barrier 163 ± 2 kJ/mol, reaction energy 29 ± 2 kJ/mol

* * *

Br[CH2:1][Cl:2].[Br-:3] → Br[CH2:1][Br:3].[Cl-:2] (substitution at carbon): broken C1-Cl2; formed C1-Br3; barrier 93 ± 1 kJ/mol, reaction energy 30 ± 2 kJ/mol

* * *

[Br-:3].[CH3:1][Cl:2] → [CH3:1][Br:3].[Cl-:2] (substitution at carbon): broken C1-Cl2; formed C1-Br3; barrier 64 ± 1 kJ/mol, reaction energy 28 ± 1 kJ/mol

* * *

Nc1ccc([CH2:1][Cl:2])cc1.[Br-:3] → Nc1ccc([CH2:1][Br:3])cc1.[Cl-:2] (substitution at carbon): broken C1-Cl2; formed C1-Br3; barrier 72 ± 3 kJ/mol, reaction energy 23 ± 3 kJ/mol

* * *

[Br-:3].c1ccc(C[CH2:1][Cl:2])cc1 → [Cl-:2].c1ccc(C[CH2:1][Br:3])cc1 (substitution at carbon): broken C1-Cl2; formed C1-Br3; barrier 86 ± 3 kJ/mol, reaction energy 25 ± 3 kJ/mol

[Br-].c1ccc([CH2:3][CH2:1][Cl:2])cc1 → [Br-].[ClH:2].c1ccc([CH:3]=[CH2:1])cc1 (loss of hydrogen chloride): broken C1-Cl2, C3-H4; formed Cl2-H4; barrier 154 ± 3 kJ/mol, reaction energy 24 ± 3 kJ/mol

* * *

CC(=O)[CH2:3][CH2:1][Cl:2].[Cl-:4] → CC(=O)[CH:3]=[CH2:1].[Cl-:2].[ClH:4] (loss of hydrogen chloride): broken C1-Cl2, C3-H5; formed H5-Cl4; barrier 108 ± 2 kJ/mol, reaction energy 6 ± 2 kJ/mol

C[C:1](C[CH2:4][Cl:5])=[O:2].[Cl-:3] → C[C:1]1([Cl:3])C[CH2:4][O:2]1.[Cl-:5] (exchange): broken C4-Cl5; formed C1-Cl3, O2-C4; barrier 164 ± 2 kJ/mol, reaction energy 91 ± 2 kJ/mol

C[C:4](=O)[CH2:3][CH2:1][Cl:2].[Cl-:5] → C[C:4](=O)[Cl:5].[CH2:1]=[CH2:3].[Cl-:2] (loss of ethylene): broken C1-Cl2, C3-C4; formed C4-Cl5; barrier 226 ± 2 kJ/mol, reaction energy 87 ± 2 kJ/mol

* * *

C[c:3]1ccc([CH2:1][Cl:2])cc1.[Cl-:4] → C[C:3]1([Cl:4])C=CC(=[CH2:1])C=C1.[Cl-:2] (exchange): broken C1-Cl2; formed C3-Cl4; barrier 112 ± 3 kJ/mol, reaction energy 96 ± 3 kJ/mol

Cc1ccc([CH2:1][Cl:2])[cH:3]c1.[Cl-:4] → CC1=C[CH:3]([Cl:4])C(=[CH2:1])C=C1.[Cl-:2] (exchange): broken C1-Cl2; formed C3-Cl4; barrier 123 ± 3 kJ/mol, reaction energy 92 ± 3 kJ/mol

Cc1cc[c:2]([CH2:1]Cl)cc1.[Cl-:3] → Cc1cc[c:2]([Cl:3])cc1.Cl[CH2-:1] (substitution at carbon): broken C1-C2; formed C2-Cl3; barrier 354 ± 3 kJ/mol, reaction energy 283 ± 3 kJ/mol

* * *

F[c:3]1ccc([CH2:1][Cl:2])cc1.[Cl-:4] → F[C:3]1([Cl:4])C=CC(=[CH2:1])C=C1.[Cl-:2] (exchange): broken C1-Cl2; formed C3-Cl4; barrier 125 ± 3 kJ/mol, reaction energy 109 ± 3 kJ/mol

Fc1ccc([CH2:1][Cl:2])[cH:3]c1.[Cl-:4] → FC1=C[CH:3]([Cl:4])C(=[CH2:1])C=C1.[Cl-:2] (exchange): broken C1-Cl2; formed C3-Cl4; barrier 137 ± 3 kJ/mol, reaction energy 129 ± 3 kJ/mol

* * *

O=[N+:2]([O-])[c:1]1ccc(CCl)cc1.[Cl-:3] → ClCc1cc[c:1]([Cl:3])cc1.O=[N:2][O-] (substitution at carbon): broken C1-N2; formed C1-Cl3; barrier 109 ± 4 kJ/mol, reaction energy 23 ± 4 kJ/mol